Computed reactions, easiest found (electronic energies, gas phase; products apart; closed-shell steps only; machine-learned potential)

From CS[C@@H](C)[C@@H](SN)SP

| product | barrier (kcal/mol) | reaction energy (kcal/mol) | kind |
|---|---|---|---|
| CSC(C)C(=S)SP.N | 55.3 ± 0.6 | 0.9 ± 0.6 | loss of ammonia |
| C=CC(SN)SP.CS | 73.3 ± 2.1 | 25.7 ± 0.6 | loss of methanethiol |